Computed reactions, easiest found (gas phase, electronic energies; relative to separate molecules; products apart, ions in contact; closed-shell steps only)

reactant: CC1(N)O/C(=C/N)CS1
product: CC(=N)O/C(=C/N)CS
barrier: 35.6 ± 0.6 kcal/mol
reaction energy: 5.1 ± 0.6 kcal/mol

reactant: CC1(N)O/C(=C/N)CS1
product: C=C1O[C@@](C)([S-])[NH2+][C@H]1N
barrier: 44.9 ± 0.6 kcal/mol
reaction energy: 22.5 ± 0.6 kcal/mol

reactant: CC1(N)O/C(=C/N)CS1
product: CC(=N)SCC(=O)CN
barrier: 47.1 ± 0.6 kcal/mol
reaction energy: -2.9 ± 0.6 kcal/mol

reactant: CC1(N)O/C(=C/N)CS1
product: C=C(N)SCC(=O)CN
barrier: 47.9 ± 0.7 kcal/mol
reaction energy: 4.7 ± 0.6 kcal/mol

reactant: CC1(N)O/C(=C/N)CS1
product: CC(=N)SC/C(O)=C\N
barrier: 49.7 ± 0.6 kcal/mol
reaction energy: 5.4 ± 0.6 kcal/mol

reactant: CC1(N)O/C(=C/N)CS1
product: C=C(N)O/C(=C/N)CS
barrier: 50.3 ± 0.6 kcal/mol
reaction energy: 20.1 ± 0.6 kcal/mol

reactant: CC1(N)O/C(=C/N)CS1
product: C=C(C=N)OC(C)(N)S
barrier: 53.2 ± 0.6 kcal/mol
reaction energy: 16.4 ± 0.6 kcal/mol

* * *

reactant: CCN(SC(Cl)=C=O)C(C)S
product: C/C=N/CC.O=C(S)C(=S)Cl
barrier: 33.0 ± 0.8 kcal/mol
reaction energy: -2.6 ± 0.8 kcal/mol

reactant: CCN(SC(Cl)=C=O)C(C)S
product: CC[NH+](SC(Cl)=C=O)C(C)[S-]
barrier: 35.1 ± 0.8 kcal/mol
reaction energy: 29.0 ± 0.8 kcal/mol

reactant: CCN(SC(Cl)=C=O)C(C)S
product: CC/N=C(/C)S.O=CC(=S)Cl
barrier: 39.1 ± 0.8 kcal/mol
reaction energy: 0.3 ± 0.8 kcal/mol

reactant: CCN(SC(Cl)=C=O)C(C)S
product: CCN1S[C@@H](Cl)C(=O)S[C@H]1C
barrier: 44.2 ± 0.8 kcal/mol
reaction energy: -23.3 ± 0.8 kcal/mol

reactant: CCN(SC(Cl)=C=O)C(C)S
product: C/C=N/C(C)S.O=CC(=S)Cl
barrier: 46.6 ± 0.8 kcal/mol
reaction energy: 4.9 ± 0.8 kcal/mol

reactant: CCN(SC(Cl)=C=O)C(C)S
product: CCN1S[C@@H](Cl)S[C@H]1C.[C-]#[O+]
barrier: 50.9 ± 2.1 kcal/mol
reaction energy: -19.1 ± 0.8 kcal/mol

reactant: CCN(SC(Cl)=C=O)C(C)S
product: C=CN(CC)SC(Cl)=C=O.S
barrier: 51.0 ± 0.8 kcal/mol
reaction energy: 20.1 ± 0.8 kcal/mol

reactant: CCN(SC(Cl)=C=O)C(C)S
product: C[C@@H](S)N1CC[C@](Cl)(C=O)S1
barrier: 58.9 ± 0.8 kcal/mol
reaction energy: -18.0 ± 0.8 kcal/mol

* * *

reactant: CC(C#N)(C=N)CO
product: C/C(C#N)=C\N.C=O
barrier: 32.7 ± 0.6 kcal/mol
reaction energy: 17.3 ± 0.6 kcal/mol

reactant: CC(C#N)(C=N)CO
product: CC1(C=N)COC1=N
barrier: 83.0 ± 0.6 kcal/mol
reaction energy: 12.7 ± 0.6 kcal/mol

reactant: CC(C#N)(C=N)CO
product: C=O.CC(C#N)C=N
barrier: 94.6 ± 0.6 kcal/mol
reaction energy: 22.4 ± 0.6 kcal/mol

reactant: CC(C#N)(C=N)CO
product: C=C(C=N)CO.[C-]#[NH+]
barrier: 94.9 ± 0.6 kcal/mol
reaction energy: 41.6 ± 0.6 kcal/mol

reactant: CC(C#N)(C=N)CO
product: N=CC1(CO)CC1=N
barrier: 113.2 ± 0.6 kcal/mol
reaction energy: 35.5 ± 0.6 kcal/mol

* * *

reactant: CC=C=C=CC.O=[N+]=C=C[O-]
product: CC=C=C1C(C=O)=NOC1C
barrier: 11.7 ± 0.8 kcal/mol
reaction energy: -61.1 ± 0.8 kcal/mol

* * *

reactant: CO/C=C(/CN)C(C)=S
product: CS/C(C)=C(\C=O)CN
barrier: 52.1 ± 0.6 kcal/mol
reaction energy: -13.5 ± 0.6 kcal/mol

reactant: CO/C=C(/CN)C(C)=S
product: C=C(S)/C(=C\OC)CN
barrier: 58.4 ± 0.6 kcal/mol
reaction energy: 9.2 ± 0.6 kcal/mol

reactant: CO/C=C(/CN)C(C)=S
product: COCC1(C(C)=S)CN1
barrier: 79.8 ± 2.1 kcal/mol
reaction energy: 12.2 ± 0.6 kcal/mol

* * *

reactant: CC1N2CC1(F)C2
product: C=NC/C(F)=C/C
barrier: 41.4 ± 2.1 kcal/mol
reaction energy: -30.5 ± 0.5 kcal/mol

reactant: CC1N2CC1(F)C2
product: C=NC(C)C(=C)F
barrier: 42.8 ± 2.1 kcal/mol
reaction energy: -31.2 ± 0.5 kcal/mol

reactant: CC1N2CC1(F)C2
product: C=C(F)C/N=C\C
barrier: 45.0 ± 0.5 kcal/mol
reaction energy: -31.6 ± 0.5 kcal/mol

reactant: CC1N2CC1(F)C2
product: C[C@@H]1N2C[C@]12CF
barrier: 60.7 ± 0.5 kcal/mol
reaction energy: -6.2 ± 0.5 kcal/mol

reactant: CC1N2CC1(F)C2
product: CC1C23C[N+]12C3.[F-]
barrier: 64.3 ± 0.6 kcal/mol
reaction energy: 53.0 ± 0.6 kcal/mol

* * *

reactant: C=C/C=C(\C)C(C)C=N
product: C=C[C@@H]1NC[C@@H](C)C1=C
barrier: 71.7 ± 2.1 kcal/mol
reaction energy: -0.3 ± 0.6 kcal/mol

reactant: C=C/C=C(\C)C(C)C=N
product: C=CC/C(C)=C(\C)C=N
barrier: 82.3 ± 0.6 kcal/mol
reaction energy: 0.8 ± 0.6 kcal/mol

reactant: C=C/C=C(\C)C(C)C=N
product: C=C[C@@H]1N=C[C@H](C)[C@H]1C
barrier: 88.2 ± 0.6 kcal/mol
reaction energy: -11.2 ± 0.6 kcal/mol

reactant: C=C/C=C(\C)C(C)C=N
product: C=C[C@@H]1N=C[C@@H](C)[C@H]1C
barrier: 91.0 ± 0.6 kcal/mol
reaction energy: -10.2 ± 0.6 kcal/mol

reactant: C=C/C=C(\C)C(C)C=N
product: C#N.C=C/C=C(\C)CC
barrier: 98.8 ± 0.7 kcal/mol
reaction energy: 9.1 ± 0.6 kcal/mol

reactant: C=C/C=C(\C)C(C)C=N
product: C/C(C=N)=C1\C=CCC1.[H][H]
barrier: 100.9 ± 2.1 kcal/mol
reaction energy: 12.5 ± 0.6 kcal/mol

* * *

reactant: CC(=C=C(C)C(C)Cl)SC[SiH3]
product: C=[SiH2].CC(=S)/C=C(\C)C(C)Cl
barrier: 47.5 ± 0.8 kcal/mol
reaction energy: 30.1 ± 0.8 kcal/mol

reactant: CC(=C=C(C)C(C)Cl)SC[SiH3]
product: C=CCl.CC#CC(C)SC[SiH3]
barrier: 63.4 ± 0.8 kcal/mol
reaction energy: 32.9 ± 0.8 kcal/mol